Computed reactions, easiest found (gas phase, no zero-point energy; products apart; ±1.5 kJ/mol)

Reactions of O/C=C1/CC(P)CO1

| product | barrier (kJ/mol) | reaction energy (kJ/mol) | kind |
|---|---|---|---|
| C=C(CO)OCC=P | 222 | 87 |  |
| O=C[C@@H]1C[C@@H](P)CO1 | 305 | -17 |  |
| OC=C=CC(P)CO | 387 | 114 |  |

---

Reactions of CSC(N)O

| product | barrier (kJ/mol) | reaction energy (kJ/mol) | kind |
|---|---|---|---|
| CS.NC=O | 136 | -4 | loss of methanethiol |
| CSC=O.N | 167 | 8 | loss of ammonia |
| CS.N=CO | 179 | 41 | loss of methanethiol |
| CSC=N.O | 217 | 35 | loss of water |
| CSC(N)=O.[H][H] | 339 | 15 | loss of hydrogen |

---

Reactions of C=C(O)OC#CC(C)=O

| product | barrier (kJ/mol) | reaction energy (kJ/mol) | kind |
|---|---|---|---|
| C=C=O.CC(=O)C=C=O | 101 | -120 | loss of ketene |
| C#CO.CC(=O)C=C=O | 186 | 21 |  |
| C=C=O.CC(=O)C#CO | 201 | 33 | loss of ketene |
| C=C(O)OC(=O)C#CC | 254 | -105 | [1,3] shift of a group |